Loss of formaldehyde, calculated (electronic energies, gas phase; closed-shell steps only; ±2 kJ/mol)

(barrier; kJ/mol)
C=C(C)C1=C(CCO)C1 | C=C(C)C1CC1=C.C=O | 189
C=CC1(CO)CO1 | C/C=C1\CO1.C=O | 238
CO[C@@H]1C=NC[C@H]1N | C=O.NC1C=CNC1 | 239
CN(C)CC(F)C=O | C=O.CN(C)/C=C\F | 280
OCC1(CF)CO1 | C=O.FCC1CO1 | 380
COC(=O)C(C)F | C=O.CC(F)[C]O | 438